Computed reactions, easiest found (electronic energies, gas phase; reactants and products apart; closed-shell steps only)

# C=C(C)C1(C)CCNC1

| product | barrier (kcal/mol) | reaction energy (kcal/mol) | kind |
|---|---|---|---|
| C=C(C)C1(C)[CH-]C[NH2+]C1 | 75.1 ± 0.7 | 69.9 ± 0.6 | hydrogen shift |
| C=NCCC(C)C(=C)C | 98.7 ± 0.6 | 11.2 ± 0.6 |  |
| C=NCC(C)(C)C(=C)C | 105.0 ± 0.7 | 10.7 ± 0.6 |  |
| C.C#CC1(C)CCNC1 | 119.5 ± 0.6 | 31.8 ± 0.6 | loss of methane |


# C=C[C@H](C(C)=O)N1C[C@H]1Cl

| product | barrier (kcal/mol) | reaction energy (kcal/mol) | kind |
|---|---|---|---|
| C/C=C/C(C)=O.ClC1C=N1 | 54.2 ± 0.7 | 20.9 ± 0.7 |  |
| C/C=C\C(C)=O.ClC1C=N1 | 56.0 ± 0.7 | 23.4 ± 0.7 |  |
| C=C/C=C(/C)O.ClC1C=N1 | 62.0 ± 0.7 | 30.9 ± 0.7 |  |
| C=C/C(=C(/C)O)N1CC1Cl | 64.1 ± 0.7 | 7.0 ± 0.7 | [1,3] hydrogen shift |
| O=C1CCC[C@H]1N1C[C@H]1Cl | 73.0 ± 2.1 | -16.9 ± 0.7 |  |


# CCCCC=C=O

| product | barrier (kcal/mol) | reaction energy (kcal/mol) | kind |
|---|---|---|---|
| CC[C@H]1C[C@@H]1C=O | 61.2 ± 2.0 | 2.3 ± 0.3 |  |
| CC1CCCC1=O | 62.6 ± 0.3 | -23.7 ± 0.3 |  |
| O=C1CCCCC1 | 65.5 ± 0.3 | -25.4 ± 0.3 |  |
| O=CC1CCCC1 | 65.6 ± 0.3 | -15.2 ± 0.3 |  |
| CC1CCC=C1O | 72.3 ± 0.3 | -11.9 ± 0.3 |  |
| C#CO.C=CCC | 73.9 ± 0.3 | 56.0 ± 0.3 |  |
| CCCCC#CO | 90.2 ± 0.3 | 29.5 ± 0.3 |  |


# C/C(Cl)=C/OS.N#CC1=NNS1

| product | barrier (kcal/mol) | reaction energy (kcal/mol) | kind |
|---|---|---|---|
| C=C(Cl)C(OS)C(=N)C1=NNS1 | 32.5 ± 0.8 | -12.6 ± 0.8 | addition |
| C=C(Cl)[C@H](OS)[C@]1(C#N)NNS1 | 37.1 ± 0.8 | -5.5 ± 0.8 | addition |
| C/C(Cl)=C/OSC1(C#N)NNS1 | 37.6 ± 2.2 | -9.0 ± 0.8 | addition |
| C=C(Cl)[C@H](OS)[C@@]1(C#N)NNS1 | 40.9 ± 0.8 | -5.2 ± 0.8 | addition |
| C[C@]1(Cl)[C@@H](OS)N=C=C2SNN21 | 56.8 ± 0.8 | 38.6 ± 0.8 | [4+2] cycloaddition |


# CN(C)CC1=N[C@H]2C[C@@H]12

| product | barrier (kcal/mol) | reaction energy (kcal/mol) | kind |
|---|---|---|---|
| CN(C)CC1=CCC=N1 | 29.6 ± 2.2 | -43.6 ± 0.6 | ring opening |
| CN(C)C[C@@]12C[C@@H]1C=N2 | 36.5 ± 0.6 | 2.4 ± 0.6 | [1,3] shift of a group |
| CN(C)Cc1ccc[nH]1 | 66.1 ± 0.6 | -61.1 ± 0.6 |  |
| C=C1C=C(CN(C)C)N1 | 67.5 ± 2.1 | -9.3 ± 0.6 |  |
| CN(C)CC1C=CC=N1 | 77.8 ± 0.7 | -43.2 ± 0.6 |  |


# N=C=C=C(S)CF

| product | barrier (kcal/mol) | reaction energy (kcal/mol) | kind |
|---|---|---|---|
| N=C=CC(=S)CF | 32.8 ± 0.5 | -19.2 ± 0.5 | [1,3] hydrogen shift |
| N=C=C1SC1CF | 51.6 ± 2.1 | -1.1 ± 0.5 |  |
| N=C(S)C#CCF | 54.1 ± 0.5 | -4.9 ± 0.5 | [1,3] shift of a group |
| NC#C/C(S)=C/F | 63.9 ± 0.5 | -0.8 ± 0.5 | [1,5] hydrogen shift |
| N#C/C=C(\S)CF | 70.9 ± 0.5 | -38.3 ± 0.5 |  |
| CF.N=C=C=C=S | 80.5 ± 2.1 | 5.4 ± 0.5 | loss of fluoromethane |